Calculated start, saddle point and product (electronic energies, gas phase; from a machine-learned potential, ±1.2 kcal/mol)

S=C=C1C2=CCC1O2 → [S-]C#CC1CC=C=[O+]1 (ring opening)

Reactant (Å):
S -2.756 2.617 0.198
C -1.531 1.684 -0.059
C -0.515 0.901 -0.266
C 1.012 0.873 -0.301
C 1.333 0.027 0.781
C 0.543 -1.226 0.406
C -0.214 -0.533 -0.777
O 0.960 0.001 -1.445
H 1.413 0.386 1.796
H -0.079 -1.523 1.252
H 1.088 -2.090 0.034
H -0.900 -1.076 -1.423

Transition state (Å), 9.9 kcal/mol above it:
S -2.675 2.752 0.309
C -1.628 1.620 -0.018
C -0.726 0.747 -0.235
C 1.213 0.828 -0.359
C 1.274 0.066 0.780
C 0.550 -1.220 0.395
C -0.210 -0.547 -0.780
O 0.945 0.056 -1.462
H 1.360 0.465 1.776
H -0.093 -1.556 1.206
H 1.169 -2.042 0.041
H -0.828 -1.128 -1.460

Product (Å), at -19.4 kcal/mol:
S -3.526 2.166 0.094
C -2.249 1.235 -0.220
C -1.271 0.521 -0.463
C 1.836 0.668 -0.392
C 1.704 0.010 0.751
C 0.502 -0.901 0.562
C -0.127 -0.320 -0.731
O 0.949 0.474 -1.369
H 2.333 0.065 1.619
H -0.203 -0.852 1.388
H 0.796 -1.941 0.415
H -0.390 -1.085 -1.459

Changing bonds at start, saddle and product (Å; atoms numbered as listed): C3–C4 1.53, 1.94, 3.11


C=C1SC1N → C=C([S-])C=[NH2+] (ring opening)

Reactant (Å):
C -1.467 -0.326 -1.005
C -0.564 -0.506 -0.049
S -0.360 -1.103 1.567
C 0.810 -0.222 0.285
N 1.248 1.092 0.452
H -1.179 0.146 -1.933
H -2.489 -0.649 -0.880
H 1.575 -0.916 -0.034
H 2.052 1.173 1.055
H 0.512 1.709 0.759

Transition state (Å), 14.2 kcal/mol above it:
C -1.364 -0.539 -0.990
C -0.621 -0.386 0.127
S -0.899 -0.748 1.792
C 0.765 0.022 0.033
N 1.252 1.043 0.679
H -0.955 -0.311 -1.966
H -2.387 -0.878 -0.922
H 1.465 -0.519 -0.596
H 2.237 1.235 0.695
H 0.648 1.479 1.367

Product (Å), at 1.0 kcal/mol:
C -1.250 -0.745 -0.960
C -0.644 -0.208 0.141
S -1.215 -0.037 1.746
C 0.690 0.288 -0.128
N 1.345 0.813 0.851
H -0.734 -0.771 -1.912
H -2.249 -1.151 -0.906
H 1.142 0.229 -1.109
H 2.276 1.184 0.762
H 0.780 0.799 1.734

Changing bonds at start, saddle and product (Å; atoms numbered as listed): S3–C4 1.95, 2.54, 2.69